Calculated reaction energies (gas phase, no zero-point energy; reactants and products apart; closed-shell steps only; machine-learned potential, ±0.6 kcal/mol)

Cl/[CH:1]=C\C=C/[CH:2]1CCC1>>Cl[CH2:1]/C=C\C=[C:2]1CCC1
broken C2–H3; formed C1–H3
energy change +0.2 kcal/mol

Cl/[CH:2]=C\C=[CH:1]/C1CCC1>>Cl[C@@H:2]1C=C[C@H:1]1C1CCC1
formed C1–C2
energy change +9.8 kcal/mol

Cl/[CH:2]=C\C=[CH:1]/C1CC[CH2:3]1>>Cl[CH2:2]/C=C\[C@@H:1]1[C@H]2CC[C@H:3]21
broken C3–H4; formed C1–C3, C2–H4
energy change +12.6 kcal/mol

Cl/C=[CH:1]\C=C/[CH:2]1CC[CH2:3]1>>ClC=[C:1]=C/C=[CH:2]/CC[CH3:3]
broken C1–H4, C2–C3; formed C3–H4
energy change +8.6 kcal/mol

Cl/C=C\[CH:2]=[CH:1]/[CH:3]1CC[CH2:4]1>>Cl/C=C\[C@@H:2]1[C@@H:1]2[C@H:3]1CC[CH2:4]2
broken C3–C4; formed C1–C4, C2–C3
energy change -11.7 kcal/mol

Cl/[CH:1]=C\C=C/[CH:2]1CC[CH2:3]1>>Cl[CH:1]1/C=C/C=[CH:2]/CC[CH2:3]1
broken C2–C3; formed C1–C3
energy change +47.4 kcal/mol

C/[CH:1]=C/[CH:2](F)[F:3]>>C[CH:1](/C=[CH:2]/F)[F:3]
broken C2–F3; formed C1–F3
energy change +7.1 kcal/mol

F[CH:2](/C=C/[CH3:1])[F:3]>>F/[CH:2]=C/C=[CH2:1].[FH:3]
broken C1–H4, C2–F3; formed F3–H4
energy change +19.2 kcal/mol

C/[CH:2]=[CH:1]/[CH:3](F)[F:4]>>C[C@@H:2]1[C@@H:1]([F:4])[C@H:3]1F
broken C3–F4; formed C1–F4, C2–C3
energy change +23.0 kcal/mol

F[CH:2](/C=C/[CH3:1])[F:3]>>F/[CH:2]=C\C=[CH2:1].[FH:3]
broken C1–H4, C2–F3; formed F3–H4
energy change +18.8 kcal/mol

C/C=[CH:1]/[CH:2](F)[F:3]>>CC=[C:1]=[CH:2]F.[FH:3]
broken C1–H4, C2–F3; formed F3–H4
energy change +36.0 kcal/mol

CC(=O)N/C=C/[CH:1]=[CH2:2].[NH2:3][OH:4]>>CC(=O)N/C=C/[CH:1]([CH3:2])[NH2+:3][O-:4]
broken O4–H5; formed C1–N3, C2–H5
energy change -0.2 kcal/mol